Computed reactant, transition state and product (gas phase, no zero-point energy; ±0.6 kcal/mol)

COCC(CN)CO → C=O.CC(CN)CO (loss of formaldehyde)

21
reactant, positions in Å
C -1.52 -0.29 0.01
C -0.10 -0.61 -0.46
C 0.36 0.31 -1.57
O -0.53 0.17 -2.68
N -2.51 -0.94 -0.85
C 0.88 -0.55 0.69
O 0.89 0.76 1.22
C 1.74 0.86 2.34
H -1.64 0.80 0.07
H -1.65 -0.67 1.02
H -0.11 -1.64 -0.83
H 0.37 1.34 -1.21
H 1.38 0.04 -1.87
H -0.29 0.82 -3.34
H -3.44 -0.70 -0.54
H -2.40 -0.60 -1.79
H 1.89 -0.82 0.35
H 0.59 -1.27 1.47
H 1.70 1.88 2.69
H 1.42 0.19 3.15
H 2.78 0.61 2.08

21
transition state, 88.7 kcal/mol above the reactant
C -1.71 -0.43 -0.21
C -0.21 -0.38 -0.52
C 0.12 0.52 -1.71
O -0.57 0.05 -2.86
N -2.40 -1.36 -1.10
C 0.58 0.05 0.66
O 1.50 1.45 2.64
C 2.30 0.39 2.76
H -2.10 0.60 -0.24
H -1.84 -0.79 0.81
H 0.08 -1.41 -0.78
H -0.17 1.54 -1.47
H 1.20 0.50 -1.88
H -0.38 0.64 -3.59
H -3.39 -1.39 -0.88
H -2.31 -1.05 -2.05
H 1.40 0.74 0.54
H 0.19 -0.09 1.65
H 3.37 0.60 2.58
H 2.15 -0.19 3.68
H 2.02 -0.34 1.91

21
product, 7.4 kcal/mol relative to the reactant
C -1.73 -0.49 -0.19
C -0.23 -0.61 -0.45
C 0.21 0.15 -1.69
O -0.51 -0.34 -2.82
N -2.49 -1.42 -1.01
C 0.56 -0.07 0.74
O 2.15 2.39 3.21
C 2.61 1.29 3.02
H -2.01 0.57 -0.32
H -1.92 -0.74 0.86
H -0.00 -1.67 -0.59
H 0.00 1.22 -1.54
H 1.28 0.02 -1.84
H -0.21 0.15 -3.59
H -3.48 -1.30 -0.84
H -2.33 -1.21 -1.99
H 0.30 0.97 0.95
H 0.35 -0.66 1.64
H 3.46 1.13 2.34
H 2.19 0.39 3.50
H 1.64 -0.11 0.55

Changing bonds at start, saddle and product (Å; atoms numbered as listed): C6-O7 1.41, 2.59, 3.83; C8-H21 1.09, 1.16, 2.99; C6-H21 2.62, 1.95, 1.09


C=C1CC=CC1Cl → C=C1C=CC=C1.Cl (loss of hydrogen chloride)

14
reactant, positions in Å
C 1.95 0.57 0.01
C 0.65 0.26 0.00
C -0.42 0.82 0.91
C -1.54 -0.17 0.74
C -1.29 -1.06 -0.22
C 0.03 -0.81 -0.87
Cl -0.22 -0.21 -2.56
H 2.34 1.32 0.67
H 2.64 0.09 -0.68
H -0.07 0.90 1.94
H -0.73 1.82 0.60
H -2.45 -0.13 1.32
H -1.95 -1.84 -0.55
H 0.66 -1.69 -0.99

14
transition state, 38.9 kcal/mol above the reactant
C 2.05 0.28 0.22
C 0.73 0.05 0.11
C -0.40 0.73 0.81
C -1.45 -0.24 0.80
C -1.18 -1.21 -0.16
C 0.08 -0.97 -0.68
Cl -0.74 1.33 -2.08
H 2.42 1.07 0.86
H 2.76 -0.31 -0.33
H -0.23 1.39 1.65
H -0.72 1.34 -0.19
H -2.38 -0.14 1.34
H -1.88 -1.96 -0.52
H 0.55 -1.50 -1.49

14
product, 6.4 kcal/mol relative to the reactant
C 2.08 0.28 0.22
C 0.80 -0.12 0.27
C -0.28 0.50 1.04
C -1.41 -0.20 0.80
C -1.11 -1.29 -0.14
C 0.21 -1.24 -0.46
Cl -1.17 2.12 -2.09
H 2.42 1.14 0.80
H 2.81 -0.24 -0.38
H -0.16 1.35 1.69
H -1.11 1.46 -0.98
H -2.39 -0.01 1.22
H -1.83 -2.00 -0.51
H 0.74 -1.89 -1.13

Bond lengths, start to saddle to product (Å; atoms in order): C3-H11 1.09, 1.21, 2.39; C6-Cl7 1.82, 2.81, 3.98; Cl7-H11 3.79, 1.89, 1.28


C=C(Cl)[C@@]1(C)N[C@H](N)C1=C → C=C(Cl)C(C)=N.C=C=CN (retro-[2+2] cycloaddition)

21
reactant, positions in Å
C -2.11 -0.35 -1.42
C -0.79 -0.31 -1.58
Cl -0.14 -0.15 -3.19
C 0.26 -0.37 -0.51
C 1.09 -1.64 -0.59
N 1.08 0.88 -0.43
C 0.23 1.42 0.68
N 0.87 2.02 1.80
C -0.29 0.01 0.86
C -0.79 -0.66 1.88
H -2.51 -0.43 -0.42
H -2.78 -0.30 -2.26
H 0.45 -2.51 -0.47
H 1.59 -1.70 -1.56
H 1.84 -1.63 0.19
H 1.07 1.43 -1.29
H -0.54 2.10 0.32
H 1.16 2.97 1.60
H 1.70 1.49 2.05
H -1.00 -1.72 1.81
H -1.00 -0.16 2.82

21
transition state, 56.4 kcal/mol above the reactant
C -1.81 0.04 -1.39
C -0.53 -0.13 -1.73
Cl -0.12 -0.22 -3.42
C 0.68 -0.32 -0.84
C 1.08 -1.78 -0.71
N 1.69 0.54 -0.92
C -0.10 1.45 0.99
N -0.78 2.08 1.97
C 0.09 0.09 0.96
C 0.24 -0.81 1.94
H -2.10 0.08 -0.36
H -2.57 0.13 -2.16
H 0.27 -2.39 -0.34
H 1.37 -2.14 -1.70
H 1.94 -1.85 -0.05
H 1.39 1.40 -1.38
H 0.21 2.07 0.16
H -1.16 3.00 1.82
H -1.13 1.55 2.75
H 0.02 -1.86 1.80
H 0.70 -0.54 2.89

21
product, 23.9 kcal/mol relative to the reactant
C -1.52 0.09 -1.66
C -0.36 -0.41 -2.05
Cl -0.29 -1.55 -3.37
C 0.95 -0.09 -1.41
C 1.88 -1.22 -1.12
N 1.26 1.11 -1.09
C -0.11 1.20 1.95
N -0.70 2.11 2.84
C -0.46 -0.05 1.78
C -0.76 -1.32 1.65
H -1.54 0.75 -0.80
H -2.45 -0.17 -2.15
H 1.38 -1.98 -0.52
H 2.22 -1.69 -2.04
H 2.74 -0.84 -0.58
H 0.53 1.75 -1.39
H 0.75 1.58 1.41
H -0.75 3.04 2.48
H -1.61 1.81 3.16
H -1.44 -1.67 0.88
H -0.33 -2.07 2.31

Bond lengths, start to saddle to product (Å; atoms in order): C4-C9 1.52, 1.94, 3.49; N6-C7 1.50, 2.78, 3.34